Easiest computed reactions found for CC(C)(C)CS(=O)(=O)Cl, by partner (electronic energies, gas phase; reactants and products apart; closed-shell steps only; ±0.03 eV)

- vinyl alcohol → C[C@@H](O)[C@H](C(C)(C)C)S(=O)(=O)Cl (barrier 2.99 eV, reaction energy -0.79 eV)
- water → CC(C)(C)CS(=O)(O)(O)Cl (barrier 1.85 eV, reaction energy 1.42 eV)
- hydrazine → CC(C)(C)CS(=O)(=O)NN.Cl (barrier 2.14 eV, reaction energy -0.34 eV)
- hydroxylamine → CC(C)(C)CS(=O)(O)(Cl)ON (barrier 1.76 eV, reaction energy 1.40 eV)
- hydroxyborane → CC(C)(C)CS(=O)OBO.Cl (barrier 1.33 eV, reaction energy -1.70 eV)
- hydrogen cyanide → CC(C)(C)C=S(=O)(Cl)OC=N (barrier 2.37 eV, reaction energy 1.88 eV)